Computed reactions, easiest found (gas phase, no zero-point energy; reactants and products apart; closed-shell steps only)

Start: C=C(C)/C(=C/P)C(=O)CN

| product | barrier (kJ/mol) | reaction energy (kJ/mol) |
|---|---|---|
| C=C(C)/C(C=P)=C(/O)CN | 94 ± 3 | 10 ± 3 |
| C=C(C)C1=C(CN)OPC1 | 180 ± 3 | -79 ± 3 |
| CC1(C)NCC(=O)/C1=C\P | 234 ± 3 | -60 ± 3 |
| C=C(C)/C(=C/P)C1(O)CN1 | 285 ± 9 | 86 ± 3 |

* * *

Start: C=C1C=CN=N1.OC(Cl)=C=S

| product | barrier (kJ/mol) | reaction energy (kJ/mol) |
|---|---|---|
| O=C(Cl)C(=S)Cc1ccn[nH]1 | -1 ± 3 | -323 ± 3 |
| C=C1C2C=NN1/C(=C(\O)Cl)S2 | 26 ± 3 | -124 ± 3 |
| C=C1[C@@H]2C=NN1C(=S)[C@@]2(O)Cl | 116 ± 3 | -108 ± 3 |

* * *

Start: CN(O)C(O)(F)F

| product | barrier (kJ/mol) | reaction energy (kJ/mol) |
|---|---|---|
| CN(O)C(=O)F.F | 124 ± 2 | 7 ± 2 |
| CN1OC1(F)F.O | 252 ± 9 | 117 ± 2 |
| C=NC(O)(F)F.O | 279 ± 2 | -84 ± 2 |
| CNO.O=C(F)F | 308 ± 2 | 60 ± 2 |
| CF.O/N=C(\O)F | 421 ± 2 | 97 ± 2 |

* * *

Start: CC(F)(S)SCS

| product | barrier (kJ/mol) | reaction energy (kJ/mol) |
|---|---|---|
| CC(=S)SCS.F | 161 ± 2 | 3 ± 2 |
| CC(F)=S.SCS | 168 ± 2 | 58 ± 2 |
| C=S.CC(F)(S)S | 197 ± 2 | 112 ± 2 |
| C=C(S)SCS.F | 217 ± 2 | 52 ± 2 |
| C=C(F)SCS.S | 262 ± 2 | 92 ± 2 |

* * *

Start: CC1=C(C)C(O)SC1

| product | barrier (kJ/mol) | reaction energy (kJ/mol) |
|---|---|---|
| C/C(C=O)=C(\C)CS | 214 ± 2 | 49 ± 2 |
| CC1=CSCC1(C)O | 265 ± 2 | -3 ± 2 |
| Cc1cscc1C.O | 268 ± 3 | -22 ± 2 |

* * *

Start: C=C[CH+]C(CO)S(C)=O

| product | barrier (kJ/mol) | reaction energy (kJ/mol) |
|---|---|---|
| C[S+]1OC2CC2C1CO | 107 ± 3 | -105 ± 3 |

* * *

Start: CO/C(C)=C(/N)[SiH3]

| product | barrier (kJ/mol) | reaction energy (kJ/mol) |
|---|---|---|
| CC#CN.CO[SiH3] | 191 ± 2 | 45 ± 2 |
| CC(=O)C(C)(N)[SiH3] | 274 ± 9 | -90 ± 2 |
| C=C(OC)C(=N)[SiH3].[H][H] | 279 ± 2 | 132 ± 2 |
| C=C=C(N)[SiH3].CO | 327 ± 2 | 129 ± 2 |
| CO/C([SiH3])=C(\C)N | 346 ± 2 | 1 ± 2 |
| C.CO[C]C(=N)[SiH3] | 389 ± 2 | 286 ± 2 |

* * *

Start: C[C@@H]1C[C@@]1(C)N=C=O

| product | barrier (kJ/mol) | reaction energy (kJ/mol) |
|---|---|---|
| CC1=NC(=O)CC1C | 233 ± 2 | -80 ± 2 |
| C=C(C)/C(C)=N\C=O | 266 ± 3 | 29 ± 2 |
| C=C1CC1C.N#CO | 282 ± 2 | 228 ± 2 |
| C=CC/C(C)=N/C=O | 284 ± 2 | 36 ± 2 |
| CC1=CC1C.N#CO | 304 ± 2 | 276 ± 2 |
| CC1=CC1C.N=C=O | 349 ± 2 | 172 ± 2 |